Calculated start, saddle point and product (gas phase, electronic energies; from a machine-learned potential, ±0.6 kcal/mol)

C=CC(N)CCCC → C/C=C/N.C=CCC

Start (Å)
C -0.5 -1.9 1.6
C 0.4 -1.6 0.6
C 1.4 -0.5 0.8
N 2.8 -1.0 0.7
C 1.2 0.6 -0.3
C -0.1 1.3 -0.2
C -1.1 0.8 -1.2
C -2.5 1.4 -1.1
H -1.2 -2.7 1.4
H -0.5 -1.4 2.5
H 0.4 -2.1 -0.3
H 1.3 -0.0 1.8
H 2.9 -1.3 -0.3
H 2.9 -1.8 1.3
H 2.1 1.3 -0.1
H 1.4 0.2 -1.3
H -0.5 1.3 0.8
H 0.0 2.4 -0.4
H -1.2 -0.3 -1.1
H -0.8 0.9 -2.2
H -2.4 2.5 -1.2
H -3.2 1.0 -1.8
H -2.9 1.2 -0.1

Saddle point (Å), 56.7 kcal/mol above the start
C -0.7 -0.7 1.5
C 0.4 -1.4 1.0
C 1.6 -0.8 1.0
N 2.8 -1.4 0.4
C 1.2 0.8 -0.3
C -0.1 1.2 -0.3
C -1.0 0.9 -1.5
C -2.5 1.0 -1.2
H -1.7 -1.2 1.4
H -0.6 -0.2 2.4
H 0.2 -2.2 0.3
H 1.9 -0.2 1.8
H 2.5 -2.2 -0.2
H 3.5 -1.7 1.1
H 2.0 1.4 0.2
H 1.6 0.3 -1.1
H -0.7 0.3 0.6
H -0.4 2.1 0.3
H -0.8 -0.1 -1.8
H -0.7 1.6 -2.3
H -2.7 2.0 -0.8
H -3.1 0.8 -2.1
H -2.8 0.3 -0.4

Product (Å), 16.3 kcal/mol from the start
C -0.8 -1.1 1.8
C 0.4 -1.8 1.1
C 1.7 -1.6 1.5
N 2.8 -2.1 0.9
C 1.0 1.3 -0.5
C -0.0 2.0 -0.9
C -0.9 1.6 -2.0
C -2.4 1.5 -1.5
H -1.5 -1.8 2.1
H -0.5 -0.5 2.6
H 0.2 -2.5 0.3
H 1.9 -0.9 2.3
H 2.6 -2.9 0.3
H 3.5 -2.4 1.5
H 1.7 1.7 0.3
H 1.3 0.4 -0.9
H -1.2 -0.4 1.0
H -0.2 3.0 -0.5
H -0.6 0.6 -2.4
H -0.9 2.3 -2.8
H -2.7 2.4 -1.1
H -3.0 1.2 -2.3
H -2.5 0.7 -0.7

Bond lengths, start to saddle to product (Å; atoms in order): C3–C5 1.53, 2.09, 3.62; C6–H17 1.09, 1.40, 3.39; C1–H17 3.26, 1.33, 1.09